[R]C1=CCC1 with formic acid (addition): calculated barriers against R (gas phase, electronic energies; relative to separate molecules; lowest routes found)

R = propargyl: C#CCC1=CCC1.O=CO → C#CCC1(OC=O)CCC1

| R | barrier (kcal/mol) | reaction energy (kcal/mol) |
|---|---|---|
| cyclopropyl | 28.5 ± 0.4 | -19.7 ± 0.4 |
| ethyl | 29.7 ± 0.4 | -21.2 ± 0.4 |
| tert-butyl | 30.2 ± 0.4 | -17.5 ± 0.4 |
| allyl | 30.6 ± 0.4 | -20.6 ± 0.4 |
| 2-thienyl | 31.0 ± 0.8 | -15.5 ± 0.8 |
| 2-oxopropyl | 31.5 ± 0.4 | -20.2 ± 0.5 |
| phenyl | 31.7 ± 0.5 | -15.5 ± 0.5 |
| methoxymethyl | 32.1 ± 0.4 | -20.0 ± 0.4 |
| propargyl | 32.5 ± 0.4 | -20.9 ± 0.4 |
| difluoromethyl | 34.8 ± 0.7 | -21.0 ± 0.7 |
| chloro | 35.2 ± 0.6 | -19.1 ± 0.6 |
| acetyl | 35.7 ± 0.4 | -18.3 ± 0.4 |
| bromo | 35.9 ± 0.6 | -19.3 ± 0.6 |
| methylsulfinyl | 36.0 ± 0.7 | -19.6 ± 0.7 |
| ethynyl | 36.4 ± 0.4 | -14.9 ± 0.4 |
| trifluoromethyl | 36.6 ± 0.8 | -18.7 ± 0.8 |
| cyano | 39.6 ± 0.6 | -14.8 ± 0.6 |